Calculated reactions (electronic energies, gas phase; closed-shell steps only)

# C/C(S)=N\C(C)C
→ CC(=S)NC(C)C: barrier 1.21 ± 0.02 eV
→ C.CC(C)N=C=S: barrier 3.42 ± 0.02 eV

---

# CC1(C(=O)Cl)SC1=C=O
→ C/C(C(=O)Cl)=C1/SC1=O: barrier 1.06 ± 0.09 eV
→ C/C(C(=O)Cl)=C(\[S-])C#[O+]: barrier 1.07 ± 0.09 eV

---

# C=C=Cc1ccco1
→ C#C/C=C1\CC=CO1: barrier 2.48 ± 0.01 eV
→ C1=CC2C=COC2=C1: barrier 2.95 ± 0.01 eV
→ C=C1C=C2C=CC1O2: barrier 3.42 ± 0.01 eV
→ C=C1C=C=CC1C=O: barrier 3.91 ± 0.02 eV
→ C=C=C=C=C/C=C\O: barrier 4.15 ± 0.02 eV